Calculated reactions, lowest barriers found (electronic energies, gas phase; reactants and products apart; closed-shell steps only)

{"reactant": "NC(=C=S)CCl", "reactions_kj_mol": [{"product": "C=C(N)[C]SCl", "barrier": 166, "reaction_energy": 53, "error": 2, "type": "[1,4] shift of a group"}, {"product": "C=C(N)C(=S)Cl", "barrier": 177, "reaction_energy": -51, "error": 2, "type": "[1,3] shift of a group"}, {"product": "N=C([C]S)CCl", "barrier": 200, "reaction_energy": 150, "error": 2, "type": "[1,4] hydrogen shift"}, {"product": "N/C(C=S)=C\\Cl", "barrier": 219, "reaction_energy": -63, "error": 2, "type": "[1,3] hydrogen shift"}, {"product": "N=C(C=S)CCl", "barrier": 226, "reaction_energy": -39, "error": 9, "type": "[1,3] hydrogen shift"}]}

{"reactant": "OC1=NN=CC1", "reactions_kj_mol": [{"product": "OC1=CCN=N1", "barrier": 152, "reaction_energy": 38, "error": 2, "type": "[1,5] hydrogen shift"}, {"product": "OC1C=CN=N1", "barrier": 168, "reaction_energy": 77, "error": 2, "type": "[1,5] hydrogen shift"}, {"product": "O=C1CC=NN1", "barrier": 179, "reaction_energy": -60, "error": 2, "type": "[1,3] hydrogen shift"}, {"product": "OC1=NN[C]C1", "barrier": 316, "reaction_energy": 123, "error": 2, "type": "[1,2] hydrogen shift"}, {"product": "[C-]#[N+]/N=C(\\C)O", "barrier": 360, "reaction_energy": 90, "error": 2}, {"product": "C/C=N\\N=C=O", "barrier": 364, "reaction_energy": 15, "error": 2}]}

{"reactant": "CSC1(O)CCO1", "reactions_kj_mol": [{"product": "CSC(=O)CCO", "barrier": 143, "reaction_energy": -100, "error": 2}, {"product": "CS.O=C1CCO1", "barrier": 157, "reaction_energy": -10, "error": 2, "type": "loss of methanethiol"}, {"product": "C=C(O)SC.C=O", "barrier": 216, "reaction_energy": 75, "error": 2, "type": "retro-[2+2] cycloaddition"}, {"product": "C=C.CSC(=O)O", "barrier": 228, "reaction_energy": -47, "error": 2, "type": "retro-[2+2] cycloaddition"}, {"product": "COCCC(O)=S", "barrier": 302, "reaction_energy": -35, "error": 2}, {"product": "CCOC(=O)SC", "barrier": 329, "reaction_energy": -125, "error": 2}]}

{"reactant": "CC(=N)/C=N/O.CP1CCC1=O", "reactions_kj_mol": [{"product": "CC(=N)/C=N/OP(C)CCC=O", "barrier": 229, "reaction_energy": -103, "error": 4}]}

{"reactant": "C1=NCCC1.O=C/C=C\\F", "reactions_kj_mol": [{"product": "FC=C=COC1CCCN1", "barrier": 147, "reaction_energy": 48, "error": 3, "type": "addition"}, {"product": "O=C[C@H](CF)[C@@H]1CCC=N1", "barrier": 152, "reaction_energy": -103, "error": 3, "type": "addition"}, {"product": "O=CCC(F)N1C=CCC1", "barrier": 153, "reaction_energy": -82, "error": 3, "type": "addition"}, {"product": "O[C@H](/C=C\\F)[C@@H]1CCC=N1", "barrier": 162, "reaction_energy": -69, "error": 3, "type": "addition"}, {"product": "O/C=C\\C(F)C1=NCCC1", "barrier": 194, "reaction_energy": -102, "error": 3, "type": "addition"}, {"product": "O=CC(CF)N1C=CCC1", "barrier": 198, "reaction_energy": -43, "error": 3, "type": "addition"}, {"product": "FC/C=C\\OC1=NCCC1", "barrier": 238, "reaction_energy": -73, "error": 3, "type": "addition"}]}

{"reactant": "CC(C)(N)CSCO", "reactions_kj_mol": [{"product": "C=O.CC(C)(N)CS", "barrier": 222, "reaction_energy": 80, "error": 2, "type": "loss of formaldehyde"}, {"product": "CC(C)=CSCO.N", "barrier": 284, "reaction_energy": 64, "error": 2, "type": "loss of ammonia"}, {"product": "C=C(C)CSCO.N", "barrier": 317, "reaction_energy": 70, "error": 2, "type": "loss of ammonia"}, {"product": "[CH2-][S+](O)CC(C)(C)N", "barrier": 344, "reaction_energy": 170, "error": 9, "type": "[1,2] shift of a group"}, {"product": "CC(C)=N.CSCO", "barrier": 358, "reaction_energy": 72, "error": 2}]}

{"reactant": "NN1CC1CC(=O)F", "reactions_kj_mol": [{"product": "[NH3+]N1C[C-]1CC(=O)F", "barrier": 280, "reaction_energy": 266, "error": 2, "type": "[1,3] hydrogen shift"}, {"product": "[NH3+]N1[CH-]C1CC(=O)F", "barrier": 292, "reaction_energy": 266, "error": 2, "type": "[1,3] hydrogen shift"}, {"product": "C=C(O)F.NN1C=C1", "barrier": 397, "reaction_energy": 360, "error": 2}]}

{"reactant": "O=C1[C@H]2CC[C@]1(O)OCO2", "reactions_kj_mol": [{"product": "O=C1CCC(OCO)C1=O", "barrier": 205, "reaction_energy": 4, "error": 2}, {"product": "O=C1C(O)=CCC1OCO", "barrier": 223, "reaction_energy": -14, "error": 2}, {"product": "O=COC1CCC(O)=C1O", "barrier": 231, "reaction_energy": -66, "error": 2}, {"product": "O=C1CCC([C]O)OCO1", "barrier": 270, "reaction_energy": 182, "error": 2}, {"product": "O=C1C=CCC1(O)OCO", "barrier": 270, "reaction_energy": -14, "error": 2}, {"product": "CCC1OCOC(=O)C1=O", "barrier": 355, "reaction_energy": -26, "error": 2}]}